Addition: 6 computed examples (gas phase, no zero-point energy; relative to separate molecules; closed-shell steps only)

reaction energy, barrier in kJ/mol
- C=C(C)COOC.CC(=O)O → COOCC(C)(C)OC(C)=O: -71 ± 2, 137 ± 2
- N=NC1CO1.NC1C=C1CCl → N[C@@H]1[C@@H](CCl)[C@@H]1N/N=C1/CO1: -175 ± 3, 140 ± 3
- C/C(S)=C(\N)O.CSc1csnc1C → CSC1=CSN([C@@](C)(S)C(N)=O)[C@@H]1C: -12 ± 4, 181 ± 4
- C=CC(=O)F.CSC(S)CO → C=C[C@@](O)(F)S[C@H](CO)SC: -6 ± 3, 185 ± 3
- C=C=C(P)C=C.ClN=C1CC1 → C=CC(P)(C=C)N(Cl)C1=CC1: -1 ± 3, 185 ± 3
- CC1=C(S)PC1.COCCO → COCCO[C@@]1(S)PC[C@@H]1C: -53 ± 3, 237 ± 3